Computed reactions, easiest found (gas phase, no zero-point energy; products apart; closed-shell steps only; machine-learned potential, ±2 kJ/mol)

Reactant: CCC1(C)C=NCC1
Product: CC.CC1=CN=CC1
Barrier: 310 kJ/mol
Reaction energy: +77 kJ/mol

Reactant: CCC1(C)C=NCC1
Product: C.CCC1=CN=CC1
Barrier: 322 kJ/mol
Reaction energy: +68 kJ/mol